Calculated reactions (gas phase, electronic energies; closed-shell steps only; ±0.5 kcal/mol)

product, barrier (kcal/mol)

C=C(OC)C(O)C=C(C)C
CO[C@]1(C)O[C@H]1C=C(C)C	57
CO[C@]12CC(C)(C)[C@H]1[C@H]2O	58
C#CC(O)C=C(C)C.CO	83